Calculated relative energies of isomers, kJ/mol (electronic energies, gas phase; best shapes found; machine-learned potential, ±2 kJ/mol)

O=C1CC2CP1C2  0
OC12C=CCP1C2  38
OC1=PC[C@H]2C[C@@H]12  54
OC1=CC2CP1C2  79
O=C=CC1CPC1  85

C=C(N)CC(C)(O)F  0
C=C(N)C(O)(F)CC  14
CC(=N)C(C)(O)CF  28
C=C(N)C(C)(F)CO  49
C=C(N)C(C)(O)CF  61
C[C@]1(N)O[C@]1(C)CF  94

CCC(O)(Cl)/C(C)=N\C=N  0
CCC1(Cl)ONCN=C1C  110
C=C1NCNOC1(Cl)CC  148
C=NOC(Cl)(CC)C(C)=N  150
CCC1(Cl)C(C)=NC[NH+]1[O-]  178

FC(F)C(=S)C(F)Br  0
FC(Br)C(F)(F)C=S  4
F[C@H]1S[C@@]1(F)[C@H](F)Br  17
F/C(S)=C(/F)C(F)Br  37
F/C(Br)=C(\F)C(F)S  49
FS/C=C(/F)C(F)Br  69
FSC(F)/C(F)=C/Br  79

CC1=C(O)C(=O)CCCS1  0
CC1=C(O)C(O)=CCCS1  67
C=C1SCCCC(O)=C1O  78
C=CCC(=O)C(O)C(C)=S  101
CC(=C=O)SCCC[C]O  323

C=C=C=C1COC(=O)C1=O  0
C=C=C=C(C=O)C(=O)C=O  75
O=C1OCC(C2=C=C2)=C1O  111